Calculated reactions, lowest barriers found (electronic energies, gas phase; reactants and products apart; closed-shell steps only)

**O[C@H]1ONC[C@@H](Cl)[C@H]1Cl**

| product | reaction energy (kcal/mol) | barrier (kcal/mol) | kind |
|---|---|---|---|
| O=C[C@H](Cl)[C@H](Cl)CNO | 12 ± 1 | 51 ± 1 |  |
| [O-][NH+]1CC(Cl)C(Cl)C1O | 23 ± 1 | 60 ± 2 | [1,2] shift of a group |

**C#C[C@](C)(NC)[C@@H](C)[C@H](N)O**

| product | reaction energy (kcal/mol) | barrier (kcal/mol) | kind |
|---|---|---|---|
| C#C[C@](C)(NC)[C@@H](C)C=O.N | 11 ± 1 | 39 ± 1 | loss of ammonia |
| C#C[C@](C)(NC)[C@@H](C)C=N.O | 14 ± 1 | 58 ± 1 | loss of water |

**CP1CC=C1N.FC1(Br)C=CC1**

| product | reaction energy (kcal/mol) | barrier (kcal/mol) | kind |
|---|---|---|---|
| CP1C[C@H]([C@@H]2C[C@@](F)(Br)C2)C1=N | -34 ± 1 | 22 ± 1 | addition |
| CP1C[C@H]([C@H]2CC[C@]2(F)Br)C1=N | -33 ± 1 | 28 ± 1 | addition |
| CP1C=C[C@]1(N)[C@@H]1C[C@](F)(Br)C1 | -25 ± 1 | 35 ± 1 | addition |

**CCC(N)=C=C(C)S**

| product | reaction energy (kcal/mol) | barrier (kcal/mol) | kind |
|---|---|---|---|
| CCC([NH3+])=C=C(C)[S-] | 29 ± 1 | 32 ± 1 | [1,5] hydrogen shift |
| CC#CC(=N)CC.S | 15 ± 1 | 36 ± 1 | loss of hydrogen sulfide |
| CC/C(N)=C/C(C)=S | -31 ± 1 | 37 ± 1 | [1,3] hydrogen shift |
| CC/C(N)=C\C(C)=S | -21 ± 1 | 37 ± 1 | [1,3] hydrogen shift |
| CCC(=N)/C=C(/C)S | -17 ± 1 | 48 ± 1 | [1,3] hydrogen shift |
| C=C.CC(S)C#CN | 35 ± 1 | 62 ± 1 | loss of ethylene |